Calculated relative energies of isomers, kcal/mol (electronic energies, gas phase; best shapes found)

isomer,energy
CN[C@@H]1CC=N[C@@H](C)C1,0.0
C=CNC(C)C/C=N/C,15.5 ± 0.7
C/C=C/C(CC=N)NC,16.2 ± 0.7
C=CNC(C)/C=C/NC,19.1 ± 0.7
C=C[N-]C(C)C/C=[NH+]\C,73.7 ± 2.1

isomer,energy
CC[C@@]1(CS)CNC[C@H]1N,0.0
C=C(N)C(CC)(CN)CS,5.0 ± 0.7
[CH-]=C([NH3+])C(CC)(CN)CS,78.8 ± 0.7

isomer,energy
CC1=NC(C)P(F)N1C,0.0
CC1=NC(F)P(C)N1C,29.7 ± 0.6
C=C1NC(F)P(C)N1C,37.5 ± 0.7
C=PC(F)N/C(C)=N/C,62.0 ± 0.6

isomer,energy
N/C=C(\F)N=C=CF,0.0
FC=C=NC1(F)CN1,15.6 ± 0.6
NC/C(F)=N\C#CF,19.2 ± 0.6
FC#CNC1(F)CN1,37.9 ± 0.6